Dissociation, calculated (electronic energies, gas phase; products in contact; closed-shell steps only; from a machine-learned potential)

reaction energy in kcal/mol
- N=NN=C=C=NC(N)=O → N#CC#[N+]C(N)=O.[N-]=N: -3.7 ± 2.1
- CN1SN1Cl → C[N+]1=NS1.[Cl-]: +16.9 ± 0.4
- CC(=O)NC(C)(Cl)C1CC1 → CC(=O)/[NH+]=C(/C)C1CC1.[Cl-]: +12.6 ± 0.7
- C=C1[C@H](CCl)CN[C@@]1(N)Cl → C=C1C(=[NH2+])NCC1CCl.[Cl-]: -13.6 ± 0.7
- SCSSC1OCNS1 → C1=[S+]NCO1.[S-]SCS: +58.4 ± 2.1
- C=C(O)OC(=C=S)SC(N)Cl → C=C(O)OC(=C=S)SC=[NH2+].[Cl-]: +12.5 ± 0.8